Computed reactant, transition state and product (gas phase, no zero-point energy; machine-learned potential, ±2 kJ/mol)

CC1=C(P)C(CO)O1 → CC(=O)/C(P)=C\CO (ring opening)

17
reactant, positions in Å
C 2.103 -0.894 0.824
C 0.792 -0.285 0.533
C 0.275 0.804 -0.066
P 0.849 2.337 -0.803
C -1.083 0.281 0.351
C -2.023 -0.210 -0.713
O -3.072 -0.976 -0.156
O -0.383 -0.876 0.960
H 2.895 -0.295 0.383
H 2.149 -1.903 0.415
H 2.260 -0.960 1.901
H 1.104 1.890 -2.121
H 2.199 2.221 -0.406
H -1.599 0.833 1.135
H -2.484 0.640 -1.214
H -1.453 -0.782 -1.451
H -2.667 -1.719 0.299

17
transition state, 113 kJ/mol above the reactant
C 2.014 -0.985 0.434
C 0.670 -0.355 0.492
C 0.196 0.835 -0.038
P 0.925 2.444 -0.350
C -1.204 0.599 0.170
C -1.987 -0.375 -0.659
O -2.926 -1.091 0.102
O -0.306 -0.941 1.120
H 2.720 -0.352 -0.096
H 1.930 -1.939 -0.089
H 2.384 -1.189 1.437
H 1.329 2.297 -1.698
H 2.214 2.197 0.167
H -1.825 1.325 0.698
H -2.557 0.209 -1.388
H -1.300 -1.026 -1.207
H -2.415 -1.548 0.778

17
product, -83 kJ/mol relative to the reactant
C 2.047 -0.866 -0.192
C 0.620 -0.669 0.242
C 0.019 0.694 0.118
P 0.960 2.217 0.492
C -1.268 0.840 -0.251
C -2.215 -0.286 -0.579
O -2.761 -0.855 0.595
O -0.028 -1.598 0.691
H 2.226 -0.394 -1.158
H 2.260 -1.928 -0.240
H 2.718 -0.394 0.526
H 2.050 2.005 -0.383
H 1.677 1.732 1.610
H -1.667 1.847 -0.294
H -3.053 0.099 -1.154
H -1.707 -1.044 -1.181
H -2.016 -1.288 1.029

Changing bonds at start, saddle and product (Å; atoms numbered as listed): C5-O8 1.48, 2.02, 2.89